Calculated start, saddle point and product (gas phase, electronic energies; ±0.03 eV)

C[C@](CO)(CCF)[C@@H]1O[C@H]1S → C[C@](CO)(CCF)[C@H](O)C=S

Reactant (Å):
C 0.10 -0.83 1.75
C -0.28 -0.32 0.35
C -1.80 -0.45 0.17
O -2.22 -1.81 0.12
C 0.42 -1.13 -0.75
C 1.86 -0.76 -1.05
F 2.66 -0.92 0.08
C 0.13 1.14 0.25
O -0.83 2.15 0.63
C -0.39 2.09 -0.72
S 0.56 3.44 -1.39
H -0.16 -1.88 1.86
H -0.42 -0.25 2.51
H 1.17 -0.74 1.92
H -2.10 -0.02 -0.78
H -2.31 0.09 0.97
H -2.26 -2.14 1.02
H 0.35 -2.19 -0.51
H -0.13 -0.99 -1.69
H 1.96 0.27 -1.37
H 2.26 -1.41 -1.83
H 1.13 1.34 0.64
H -1.14 1.78 -1.44
H 1.49 3.44 -0.43

Transition state (Å), 1.57 eV above it:
C 0.21 -0.70 1.71
C -0.22 -0.28 0.29
C -1.75 -0.36 0.18
O -2.22 -1.69 0.32
C 0.40 -1.20 -0.78
C 1.84 -0.96 -1.14
F 2.67 -1.10 -0.03
C 0.28 1.12 0.05
O -0.56 2.19 0.63
C -0.27 2.07 -0.92
S 0.65 3.54 -1.18
H -0.09 -1.73 1.90
H -0.27 -0.05 2.44
H 1.28 -0.64 1.83
H -2.07 -0.04 -0.81
H -2.20 0.30 0.92
H -2.25 -1.91 1.25
H 0.27 -2.24 -0.46
H -0.17 -1.09 -1.71
H 2.01 0.04 -1.54
H 2.17 -1.68 -1.89
H 1.33 1.28 0.29
H -1.16 1.83 -1.47
H 0.16 3.16 0.41

Product (Å), at -0.47 eV:
C 0.23 -0.66 1.63
C -0.22 -0.18 0.25
C -1.73 -0.45 0.09
O -2.06 -1.82 0.25
C 0.51 -0.92 -0.88
C 2.01 -0.81 -0.95
F 2.62 -1.49 0.10
C 0.04 1.34 0.16
O -0.72 1.97 1.20
C -0.36 1.95 -1.15
S 0.67 2.58 -2.23
H 0.17 -1.75 1.69
H -0.38 -0.21 2.41
H 1.27 -0.39 1.82
H -2.05 -0.20 -0.92
H -2.29 0.18 0.79
H -2.03 -2.02 1.19
H 0.24 -1.98 -0.81
H 0.12 -0.57 -1.84
H 2.36 0.22 -0.90
H 2.38 -1.26 -1.87
H 1.10 1.52 0.32
H -1.43 1.99 -1.33
H -0.41 2.87 1.29

Changing bonds at start, saddle and product (Å; atoms numbered as listed): O9-C10 1.42, 1.58, 2.37; S11-H24 1.34, 1.70, 3.69; O9-H24 2.86, 1.23, 0.96